Calculated reaction energies (gas phase, electronic energies; ±0.7 kcal/mol)

reactant: C[P:1](C)CCC(Br)[N+:2](=O)[O-:3]
product: C[P:1](C)(CCC(Br)[N:2]=O)=[O:3]
bonds: broken N2-O3; formed P1-O3
reaction energy: -41.8 kcal/mol

reactant: CP(C)CC[CH:1](Br)[N+:2](=O)[O-:3]
product: CP(C)CC[CH:1](Br)[O:3][N:2]=O
bonds: broken C1-N2; formed C1-O3
reaction energy: -2.3 kcal/mol

reactant: CP(C)CC[CH:1](Br)[N+](=O)[O-:2]
product: CP(C)CC/[C:1](Br)=[N+](/[O-])[OH:2]
bonds: broken C1-H3; formed O2-H3
reaction energy: 13.8 kcal/mol

reactant: CP(C)CC[CH:1](Br)[N+](=O)[O-:2]
product: CP(C)CC/[C:1](Br)=[N+](\[O-])[OH:2]
bonds: broken C1-H3; formed O2-H3
reaction energy: 13.6 kcal/mol